Loss of hydrogen cyanide: 6 computed examples (gas phase, no zero-point energy; products apart; closed-shell steps only; machine-learned potential)

barrier, reaction energy in kJ/mol
CC1CC(=O)CN1C#N | C#N.CC1CC(=O)C=N1 | 369 ± 9 | 63 ± 3
CC(S)(C=N)CO | C#N.C[C-]([SH2+])CO | 308 ± 2 | 315 ± 2
C=NN1CCCCC1=S | C#N.S=C1CCCCN1 | 305 ± 3 | -79 ± 3
CN(C)CCC=N | C#N.CCN(C)C | 446 ± 9 | 37 ± 2
C=NC/C(C)=C(/C)Cl | C#N.C=C(C)C(C)Cl | 193 ± 2 | 4 ± 2
N#C[C@]1(O)NN[C@H](N=O)O1 | C#N.O=NC1NNC(=O)O1 | 174 ± 3 | -14 ± 3